Calculated relative energies of isomers, kJ/mol (gas phase, electronic energies; best shapes found; from a machine-learned potential, ±2 kJ/mol)

CC(SN)C(=O)ON < C[C@H](SN)[C@@]1(O)NO1 < C[C@H]1SN[C@]1(O)ON < C/C(SN)=C(\O)ON
0, 81, 93, 102

---

C[SiH2]/C(Cl)=N/OCF < C[SiH2]N([C]Cl)OCF < C/[SiH]=C(\Cl)NOCF
0, 137, 152